Calculated relative energies of isomers, kcal/mol (electronic energies, gas phase; best shapes found; ±0.6 kcal/mol)

isomer,energy
C/C=C(\N)CCC(=O)F,0.0
C[C@@H]1O[C@@H](F)CCC1=N,8.2
CC1=C(N)CCC(F)O1,9.5
C[C@@H]1O[C@H](F)CCC1=N,9.8
C=C=C(N)CCC(O)F,37.4
CCC(F)OC(C)=C=N,41.2